Reactions found by calculation (gas phase, no zero-point energy; reactants and products apart; closed-shell steps only; machine-learned potential)

C[C:1](ONS)([Cl:2])[CH2:3]N → C/[C:1](ONS)=[CH:3]\N.[ClH:2] (loss of hydrogen chloride): broken C1-Cl2, C3-H4; formed Cl2-H4; barrier 1.43 ± 0.02 eV; ΔE 0.84 ± 0.02 eV

CC(Cl)(CN)[O:1][NH:2][SH:3] → CC(Cl)(CN)[OH:1].[NH:2]=[S:3] (fragmentation): broken O1-N2, S3-H4; formed O1-H4; barrier 1.76 ± 0.02 eV; ΔE -0.35 ± 0.09 eV


C([CH2:3][C@H:2]1[C@H](c2ccco2)C[CH2:1]1)#[N:4] → C(=[CH2:3])=[NH:4].c1coc(C2C[CH:1]=[CH:2]2)c1 (fragmentation): broken C1-H5, C2-C3; formed N4-H5; barrier 3.33 ± 0.04 eV; ΔE 2.47 ± 0.04 eV


C1OC(C[OH:3])O1.PCS/[CH:1]=[CH:2]/S → PCS[CH:1]([CH2:2]S)[O:3]CC1OCO1 (addition): broken O3-H4; formed C1-O3, C2-H4; barrier 2.14 ± 0.04 eV; ΔE -0.66 ± 0.04 eV

C1OC(C[OH:3])O1.PCS/[CH:1]=[CH:2]/S → PCS[CH2:1][CH:2](S)[O:3]CC1OCO1 (addition): broken O3-H4; formed C1-H4, C2-O3; barrier 2.42 ± 0.04 eV; ΔE -0.66 ± 0.04 eV

OC[CH:3]1OCO1.PCS/[CH:1]=[CH:2]/S → OC[C:3]1([CH:2](S)[CH2:1]SCP)OCO1 (addition): broken C3-H4; formed C1-H4, C2-C3; barrier 3.68 ± 0.04 eV; ΔE -1.13 ± 0.04 eV


F/C(C#CC1=[CH:3][CH:2]1[CH3:1])=C1\CS1 → F/C(C#CC([CH:2]=[CH2:1])=[CH2:3])=C1\CS1 (rearrangement): broken C1-H4, C2-C3; formed C3-H4; barrier 3.11 ± 0.04 eV; ΔE -1.41 ± 0.03 eV

CC1C=C1[C:1]#C/C(F)=C1\S[CH2:2]1 → CC1C=C1[CH:1]=C=C(F)C1=[CH:2]S1 ([1,5] hydrogen shift): broken C2-H3; formed C1-H3; barrier 3.85 ± 0.04 eV; ΔE 1.06 ± 0.03 eV